Isomers, calculated energies in kcal/mol (gas phase, electronic energies; best shapes found; machine-learned potential, ±0.6 kcal/mol)

| isomer | energy |
|---|---|
| CCC1=CCCC1(N)C=N | 0.0 |
| CC/C=C(/CC)C(=N)C=N | 12.4 |
| CC[C@@]12C=CC[C@]1(N)[C@@H]2N | 12.4 |
| CC=C=CCC/C(N)=C/N | 30.3 |

| isomer | energy |
|---|---|
| C=CC(C)(C)C(=O)CC | 0.0 |
| C/C=C(C)\C(=C/C)OC | 17.4 |
| C=C(OC)/C(C)=C\CC | 18.4 |
| C=C/C(C)=C(\CC)OC | 20.1 |

| isomer | energy |
|---|---|
| CC(C)=C1C=CNCO1 | 0.0 |
| C=N/C=C\C(=O)C(C)C | 7.0 |
| C=N/C=C\C(O)=C(C)C | 7.3 |

| isomer | energy |
|---|---|
| C=C=C(C)C(=O)[SiH2]C | 0.0 |
| C=CC1=C(OC)[SiH]1C | 17.3 |
| C=C=C=C(OC)[SiH2]C | 26.3 |
| CC#CC1(OC)C[SiH2]1 | 42.3 |

| isomer | energy |
|---|---|
| C=C1CC(C)(O)C=N1 | 0.0 |
| CC1=N[C@@H]2C[C@]2(O)C1 | 8.7 |
| C=C1C[C@@]2(C)O[C@H]2N1 | 10.6 |
| C=C(C)/N=C\C(C)=O | 10.6 |

| isomer | energy |
|---|---|
| COC(N)(CO)/N=C/O | 0.0 |
| COC(N)(C=O)NCO | 10.3 |
| CO[C@@]1(N)[C@H](O)N1CO | 27.8 |
| CO[C-]([NH3+])N(C=O)CO | 45.1 |